Calculated reactions and barriers (gas phase, electronic energies; reactants and products apart; machine-learned potential)

CN(C)C=[CH2:3].C[Si](C)(C)[CH:1]=[C:2]=O → CN(C)/C=[CH:3]/[C:2](=O)[CH2:1][Si](C)(C)C (addition): broken C3-H4; formed C1-H4, C2-C3; ΔE = -120 ± 4 kJ/mol; barrier 200 ± 4 kJ/mol

---

C(=[CH2:1])=[O:2].C=CN(C)C → C(#[CH:1])[OH:2].C=CN(C)C (hydrogen shift, carried by another molecule): broken C1-H3; formed O2-H3; ΔE = 141 ± 2 kJ/mol; barrier 160 ± 2 kJ/mol

C=CN(C)[CH3:3].O=[C:2]=[CH2:1] → C=CN(C)[CH2:3][CH2:1][CH:2]=O (addition): broken C3-H4; formed C1-C3, C2-H4; ΔE = -92 ± 2 kJ/mol; barrier 175 ± 2 kJ/mol

C(=[CH2:1])=[O:2].CN(C)[CH:4]=[CH2:3] → CN(C)[CH2:4][CH2:3][O:2]C#[CH:1] (addition): broken C1-H5; formed O2-C3, H5-C4; ΔE = 99 ± 2 kJ/mol; barrier 253 ± 2 kJ/mol

CN(C)[CH:3]=[CH2:2].O=C=[CH2:1] → CN(C)[CH2:3][CH2:2][CH:1]=C=O (addition): broken C1-H4; formed C1-C2, H4-C3; ΔE = -78 ± 2 kJ/mol; barrier 333 ± 2 kJ/mol

---

CN(C)[CH:4]=[CH2:3].COC(C=[C:1]=O)=[O:2] → COC1=C[C:1](=O)[CH2:3][CH:4](N(C)C)[O:2]1 ([4+2] cycloaddition): formed C1-C3, O2-C4; ΔE = -86 ± 4 kJ/mol; barrier 39 ± 4 kJ/mol

---

C=[CH:3][N:4](C)C.CC(=O)O[CH:1]=[C:2]=O → C=[CH:3][CH:1](OC(C)=O)[C:2](=O)[N:4](C)C (two become one): broken C3-N4; formed C1-C3, C2-N4; ΔE = -205 ± 4 kJ/mol; barrier 145 ± 4 kJ/mol

---

CC(=[O:3])[OH:4].ClCC=[C:1]=[O:2] → CC([O:3]/[C:1](=C/CCl)[OH:2])=[O:4] (addition): broken O4-H5; formed C1-O3, O2-H5; ΔE = -44 ± 3 kJ/mol; barrier 27 ± 3 kJ/mol

CC(=[O:3])[OH:4].O=[C:2]=[CH:1]CCl → CC([O:3][C:2](=O)[CH2:1]CCl)=[O:4] (addition): broken O4-H5; formed C1-H5, C2-O3; ΔE = -110 ± 3 kJ/mol; barrier 50 ± 3 kJ/mol

---

CC(=O)O[CH:1]=[C:2]=O.CC(=[O:3])[OH:4] → CC(=O)O[CH2:1][C:2](=O)[O:3]C(C)=[O:4] (addition): broken O4-H5; formed C1-H5, C2-O3; ΔE = -139 ± 2 kJ/mol; barrier 43 ± 2 kJ/mol

C[C:3](O[CH:1]=[C:2]=O)=[O:4].OC([CH3:5])=[O:6] → C[C:3]1([O:6]C(O)=[CH2:5])O[CH2:1][C:2](=O)[O:4]1 (two become one): broken C5-H7; formed C1-H7, C2-O4, C3-O6; ΔE = -33 ± 2 kJ/mol; barrier 159 ± 2 kJ/mol

CC(=O)O[CH:1]=[C:2]=O.OC([CH3:3])=[O:4] → CC(=O)O[CH2:1][C:2](=O)[O:4]C(O)=[CH2:3] (addition): broken C3-H5; formed C1-H5, C2-O4; ΔE = -55 ± 2 kJ/mol; barrier 166 ± 2 kJ/mol

---

CC(=[O:3])[OH:4].O=[C:2]=[CH:1]O → CC([O:3][C:2](=O)[CH2:1]O)=[O:4] (addition): broken O4-H5; formed C1-H5, C2-O3; ΔE = -160 ± 1 kJ/mol; barrier 25 ± 1 kJ/mol

C[C:3](O)=[O:4].O=[C:1]=C[OH:2] → C[C:3](O)([C:1](=O)C=[O:2])[OH:4] (addition): broken O2-H5; formed C1-C3, H5-O4; ΔE = -82 ± 1 kJ/mol; barrier 103 ± 1 kJ/mol

O=[C:2]=[CH:1]O.OC([CH3:3])=[O:4] → O=[C:2]([CH2:1]O)[O:4]C(O)=[CH2:3] (addition): broken C3-H5; formed C1-H5, C2-O4; ΔE = -84 ± 1 kJ/mol; barrier 155 ± 2 kJ/mol

---

NC=[C:1]=O.[NH3:2] → N/C=[C:1](/[O-])[NH3+:2] (addition): formed C1-N2; ΔE = -8 ± 1 kJ/mol; barrier 3 ± 1 kJ/mol

N[CH:1]=[C:2]=O.[NH3:3] → N[CH2:1][C:2](=O)[NH2:3] (addition): broken N3-H4; formed C1-H4, C2-N3; ΔE = -184 ± 1 kJ/mol; barrier 140 ± 2 kJ/mol

N.N[CH:1]=C=[O:2] → N.N[C:1]#C[OH:2] (hydrogen shift, carried by another molecule): broken C1-H3; formed O2-H3; ΔE = 118 ± 2 kJ/mol; barrier 197 ± 1 kJ/mol

---

CCC=[C:1]=[O:2].[NH3:3] → CC/C=[C:1](\[OH:2])[NH2:3] (addition): broken N3-H4; formed C1-N3, O2-H4; ΔE = -58 ± 2 kJ/mol; barrier 103 ± 2 kJ/mol

CCC=[C:1]=[O:2].[NH3:3] → CC/C=[C:1](/[OH:2])[NH2:3] (addition): broken N3-H4; formed C1-N3, O2-H4; ΔE = -59 ± 2 kJ/mol; barrier 109 ± 2 kJ/mol

CC[CH:1]=[C:2]=O.[NH3:3] → CC[CH2:1][C:2](=O)[NH2:3] (addition): broken N3-H4; formed C1-H4, C2-N3; ΔE = -161 ± 2 kJ/mol; barrier 158 ± 2 kJ/mol

---

C=C(C)C=[C:1]=[O:2].[NH3:3] → C=C(C)/C=[C:1](\[OH:2])[NH2:3] (addition): broken N3-H4; formed C1-N3, O2-H4; ΔE = -54 ± 2 kJ/mol; barrier 102 ± 2 kJ/mol

C=C(C)[CH:1]=[C:2]=O.[NH3:3] → C=C(C)[CH2:1][C:2](=O)[NH2:3] (addition): broken N3-H4; formed C1-H4, C2-N3; ΔE = -146 ± 2 kJ/mol; barrier 163 ± 2 kJ/mol

---

CP(C)C=[C:1]=[O:2].[NH3:3] → CP(C)/C=[C:1](\[OH:2])[NH2:3] (addition): broken N3-H4; formed C1-N3, O2-H4; ΔE = -66 ± 2 kJ/mol; barrier 118 ± 2 kJ/mol

CP(C)[CH:1]=[C:2]=O.[NH3:3] → CP(C)[CH2:1][C:2](=O)[NH2:3] (addition): broken N3-H4; formed C1-H4, C2-N3; ΔE = -138 ± 2 kJ/mol; barrier 165 ± 2 kJ/mol

CP(C)[CH:1]=C=[O:2].N → CP(C)[C:1]#C[OH:2].N (hydrogen shift, carried by another molecule): broken C1-H3; formed O2-H3; ΔE = 131 ± 2 kJ/mol; barrier 167 ± 2 kJ/mol

---

CC(C)(C)C=[C:1]=[O:2].[NH3:3] → CC(C)(C)/C=[C:1](\[OH:2])[NH2:3] (addition): broken N3-H4; formed C1-N3, O2-H4; ΔE = -46 ± 2 kJ/mol; barrier 111 ± 2 kJ/mol

CC(C)(C)[CH:1]=[C:2]=O.[NH3:3] → CC(C)(C)[CH2:1][C:2](=O)[NH2:3] (addition): broken N3-H4; formed C1-H4, C2-N3; ΔE = -155 ± 2 kJ/mol; barrier 160 ± 2 kJ/mol